[R]NC(C)=O with cyanide (hydrogen transfer between molecules): computed barriers for 5 substituents R (gas phase, no zero-point energy; relative to the pair in contact; products in contact; lowest routes found)

R = 4-cyanophenyl: CC(=O)Nc1ccc(C#N)cc1.[C-]#N → C#N.C/C([O-])=N/c1ccc(C#N)cc1

| R | barrier (kcal/mol) | reaction energy (kcal/mol) |
|---|---|---|
| trifluoromethoxy | 1.3 ± 0.8 | -4.2 ± 0.8 |
| fluoro | 1.6 ± 0.5 | -3.2 ± 0.5 |
| acetamido | 2.3 ± 0.7 | -4.9 ± 0.7 |
| 4-cyanophenyl | 5.8 ± 1.0 | 4.1 ± 1.0 |
| silyl | 6.8 ± 0.5 | 6.2 ± 0.5 |